Reactions found by calculation (gas phase, electronic energies; reactants and products apart; from a machine-learned potential, ±0.7 kcal/mol)

C=[C:3]=CC(C)=[S:4].NS[C:1](N)=[C:2]=O → C=[C:3]1C=C(C)[S:4][C:2](=O)[C:1]1(N)SN ([4+2] cycloaddition): formed C1–C3, C2–S4; ΔE -67 kcal/mol, activation energy 16 kcal/mol

C=[C:3]=CC(C)=[S:4].NS[C:1](N)=[C:2]=O → C=[C:3]1C=C(C)[S:4][C:1](N)(SN)[C:2]1=O ([4+2] cycloaddition): formed C1–S4, C2–C3; ΔE -63 kcal/mol, activation energy 16 kcal/mol

---

CC[C@H](C)[C@:2](N)([O:1]CC)[OH:3] → CCC(C)[C:2](N)=[O:3].CC[OH:1] (loss of ethanol): broken O1–C2, O3–H4; formed O1–H4; ΔE -3 kcal/mol, activation energy 34 kcal/mol

CCO[C@:1]([C@@H](C)CC)([NH2:2])[OH:3] → CCO[C:1](C(C)CC)=[O:3].[NH3:2] (loss of ammonia): broken C1–N2, O3–H4; formed N2–H4; ΔE -6 kcal/mol, activation energy 37 kcal/mol

CC[C@H](C)[C@@:2](O)([O:1]CC)[NH2:3] → CCC(C)[C:2](O)=[NH:3].CC[OH:1] (loss of ethanol): broken O1–C2, N3–H4; formed O1–H4; ΔE 8 kcal/mol, activation energy 48 kcal/mol

CCO[C@@:1](O)([NH2:2])[C@@H:3](C)CC → CCO[C:1](O)=[NH:2].CC[CH2:3]C (fragmentation): broken C1–C3, N2–H4; formed C3–H4; ΔE 7 kcal/mol, activation energy 98 kcal/mol